Calculated reactions, lowest barriers found (gas phase, no zero-point energy; products apart; machine-learned potential)

Reactant: CCC=C=NCN
Product: C=N.CCCC#N
Barrier: 1.22 ± 0.02 eV
Reaction energy: -0.28 ± 0.02 eV

Reactant: CCC=C=NCN
Product: CCC(C#N)CN
Barrier: 2.23 ± 0.09 eV
Reaction energy: -1.27 ± 0.02 eV

Reactant: CCC=C=NCN
Product: C=NC#CCC.N
Barrier: 2.39 ± 0.02 eV
Reaction energy: +1.18 ± 0.02 eV

Reactant: CCC=C=NCN
Product: NC/N=C\C1CC1
Barrier: 2.97 ± 0.09 eV
Reaction energy: +0.10 ± 0.02 eV